Addition, calculated reaction energy and barrier (gas phase, no zero-point energy; relative to separate molecules; closed-shell steps only)

reaction energy, barrier in kcal/mol
N#C/C=C/CO.P → N#CCC(P)CO: -23.9 ± 0.5, 45.0 ± 0.5
N#C/C=C/O.S → N=C=CC(O)S: 9.7 ± 0.4, 48.5 ± 0.4
N#C/C=C/C1CO1.c1ccoc1 → N#C[C@@H](/C=C1\CO1)[C@H]1CC=CO1: 1.2 ± 0.8, 48.1 ± 0.8
N#C/C=C/c1cccs1.NO → N#C/C=C/C1=CCC(ON)S1: -0.4 ± 0.8, 57.4 ± 0.8
N#C/C=C\[SiH3].O=CO → N=C(/C=C\[SiH3])OC=O: -2.9 ± 0.6, 22.4 ± 0.6
Cl.N#C/C=C/c1ccc(C(F)(F)F)cc1 → N#C/C=C/[C@@H]1C=CC(C(F)(F)F)=C[C@H]1Cl: 19.5 ± 1.1, 58.2 ± 1.1
F.N#C/C=C\C(=O)O → N#CC(F)CC(=O)O: -10.0 ± 0.6, 55.1 ± 0.6
C[Si](C)(C)/C=C\C#N.P → C[Si](C)(C)C(P)C=C=N: 1.4 ± 0.6, 58.4 ± 0.6
C=CN(C)C.CS/C=C/C#N → C=CN(C)CC(C=C=N)SC: 4.1 ± 0.8, 74.3 ± 2.1
CN(C)/C=C/C#N.NN → CN(C)/C=C/C(=N)NN: -14.7 ± 0.6, 56.1 ± 0.6